Calculated reaction energies (electronic energies, gas phase; products apart; closed-shell steps only; machine-learned potential, ±0.6 kcal/mol)

C=CC1(C(C)=S)CO1
- C=C[C@]12OC[C@@]1(C)S2: ΔE = -0.5 kcal/mol
- C/C=C(\C=O)C(C)=S: ΔE = -24.6 kcal/mol
- C=C1SCCC12CO2: ΔE = -15.9 kcal/mol
- C=C=C(CO)C(C)=S: ΔE = -4.3 kcal/mol

* * *

CCC(=C=O)N(N)[C@H]1C[C@@H]1C
- CCC(=C=O)/N=C1/CC1C.N: ΔE = -1.7 kcal/mol

* * *

O=C=N[C@]1(O)CC2=C[C@@H]1NO2
- O=C=N[C@]1(O)CC(=O)[C@@H]2N[C@@H]21: ΔE = -105.3 kcal/mol
- N=C=O.O=C1CC2=CC1NO2: ΔE = 4.4 kcal/mol

* * *

CC(N)(F)C/N=C\O
- C/C(N)=C/N=C\O.F: ΔE = 15.1 kcal/mol
- CC(=N)C/N=C\O.F: ΔE = 14.8 kcal/mol
- CC1(F)CN=CN1.O: ΔE = 3.8 kcal/mol
- C=NCO.CC(=N)F: ΔE = 32.9 kcal/mol

* * *

CCC(C)(S)C=O
- C/C(S)=C/O.C=C: ΔE = 31.8 kcal/mol
- C=C(C=O)CC.S: ΔE = 18.8 kcal/mol
- C=O.CCC(C)=S: ΔE = 27.0 kcal/mol
- C/C=C(\C)S.C=O: ΔE = 30.7 kcal/mol
- CC.CC(S)=C=O: ΔE = 24.6 kcal/mol
- CC.CC(=S)C=O: ΔE = 20.8 kcal/mol
- CCC(C)S.[C-]#[O+]: ΔE = 1.8 kcal/mol

* * *

C=NC1=C=C(C)C(CO)CC1
- CC1=C2CN=C2CCC1CO: ΔE = -26.4 kcal/mol
- C=NC1=C[C@]2(C)OC[C@@H]2CC1: ΔE = -27.9 kcal/mol
- C=N[C@]12C=C(C)[C@H](CC1)CO2: ΔE = -41.4 kcal/mol
- CC1=CC2=NC[C@H](O)[C@@H]1CC2: ΔE = -25.6 kcal/mol
- C=NC1=C=C(C)CCC1.C=O: ΔE = 21.3 kcal/mol